Loss of carbon monoxide: 8 computed examples (gas phase, no zero-point energy; products apart; closed-shell steps only)

(barrier, reaction energy; kcal/mol)
- CN(C)CSC=O → CN(C)CS.[C-]#[O+]: 61.3 ± 0.5, +4.8 ± 0.5
- C/C=C(/C)COC=O → C/C=C(/C)CO.[C-]#[O+]: 71.7 ± 0.3, +13.1 ± 0.3
- O=C=CC1BCOC1 → C=C1BCOC1.[C-]#[O+]: 60.0 ± 0.6, -1.8 ± 0.6
- C[BH-](C)[NH2+]CCC(=O)O → C[BH-](C)[NH2+]CCO.[C-]#[O+]: 116.4 ± 0.6, +27.1 ± 0.6
- CC1C=NOC(=O)C(=O)C1=O → CC1C=NOC(=O)C1=O.[C-]#[O+]: 40.9 ± 0.8, -6.4 ± 0.8
- CC(C)(F)C(=O)C=O → CC(C)(F)[C]O.[C-]#[O+]: 60.0 ± 0.6, +45.8 ± 0.6
- CC1(C(=O)Cl)OCCC1=N → CC1(Cl)OCCC1=N.[C-]#[O+]: 43.6 ± 0.7, +4.9 ± 0.7
- O=C1CCOC(Cl)(Cl)O1 → ClC1(Cl)OCCO1.[C-]#[O+]: 86.7 ± 0.7, +16.7 ± 0.6